Isomers by computed energy, kcal/mol (electronic energies, gas phase; best shapes found; ±0.6 kcal/mol)

isomer,energy
C[C@]12CC[C@@]1(Cl)C(=O)NC2,0.0
C[C@]12CC[C@@]1(Cl)C(O)=NC2,11.2
C[C@]1(CN=C=O)CC[C@@H]1Cl,11.6
C=C(C)CNC(=O)C(=C)Cl,16.1
C=C1CCC(Cl)=C(O)NC1,22.9
C=NC(=O)[C@]1(Cl)CC[C@H]1C,29.4

---

isomer,energy
SCC1NCCO1,0.0
COC1CSCN1,3.2
C=NC(CS)OC,17.8

---

isomer,energy
CCC#C/C(Cl)=N\CC,0.0
CCC#C/C=N/CCCl,2.5
C=C=C(C)C(Cl)N1CC1,17.6
CCC#CC(Cl)N1CC1,21.1
CC=C=[C-]C(Cl)[NH+]1CC1,79.4

---

isomer,energy
C/C=C(Cl)\N=C(/C)N,0.0
CC=C=NC(C)(N)Cl,17.2
CC=C=NC(N)CCl,22.0